[R]NC(=O)NC=C: calculated barriers for 6 substituents R (gas phase, no zero-point energy; products apart; closed-shell steps only; lowest routes found; from a machine-learned potential, ±0.03 eV)

R = carbamoyl: C=CNC(=O)NC(N)=O → C=CN.NC(=O)N=C=O

| R | barrier relative to R = H (eV) | reaction energy (eV) |
|---|---|---|
| isopropyl | -0.04 | 1.01 |
| fluoromethyl | -0.01 | 1.18 |
| H | 0.00 | 0.97 |
| methoxymethyl | 0.02 | 1.12 |
| carbamoyl | 0.20 | 1.23 |
| methoxycarbonyl | 0.25 | 1.41 |
(R = H: 2.34 eV)